Calculated reactions (electronic energies, gas phase; relative to separate molecules; closed-shell steps only; ±3 kJ/mol)

CC(C)NCN.NC1OC=C1Cl
→ C=C(C)NCN.C=C(Cl)C(N)O: barrier 311 kJ/mol

---

CCC(=O)/N=C(/C)C=O
→ CC/C(O)=N/C(C)=C=O: barrier 173 kJ/mol